Loss of hydrogen cyanide, calculated (electronic energies, gas phase; products apart; closed-shell steps only; machine-learned potential)

(barrier, reaction energy; kcal/mol)
- C=NN(N)CSC → C#N.CSCNN: 47.9 ± 2.1, -8.0 ± 0.5
- C=NCC(C)(SN=C)C(=C)C → C#N.C=NCC(C)(S)C(=C)C: 61.8 ± 1.1, -1.3 ± 0.8
- C=N[Si](C)(CN(C)C)C(C)=O → C#N.CC(=O)[SiH](C)CN(C)C: 75.2 ± 0.8, 23.6 ± 0.8
- C=C(C)[C@@H](C)[C@H](F)C#N → C#N.C=C(C)/C(C)=C/F: 84.3 ± 2.1, 20.6 ± 0.6
- C=NC(C)(O)C(C)=S → C#N.C/C(O)=C(\C)S: 33.5 ± 0.6, 5.5 ± 0.6